[R]CC(=O)Cl (loss of carbon monoxide): computed barriers for 28 substituents R (gas phase, no zero-point energy; products apart; closed-shell steps only; lowest routes found)

R = methyl: CCC(=O)Cl → CCCl.[C-]#[O+]

barrier, reaction energy (kcal/mol)
R = dimethylamino, 35.6 ± 0.5, 5.4 ± 0.5
R = methoxy, 60.8 ± 0.4, 7.3 ± 0.4
R = acetoxy, 74.7 ± 0.6, 10.6 ± 0.6
R = trifluoromethoxy, 77.2 ± 0.7, 9.3 ± 0.6
R = 4-pyridyl, 78.0 ± 0.7, 11.5 ± 0.7
R = isopropenyl, 78.2 ± 0.5, 11.3 ± 0.5
R = fluoro, 78.9 ± 0.4, 8.2 ± 0.4
R = propynyl, 79.7 ± 0.6, 12.3 ± 0.5
R = cyclobutyl, 79.9 ± 0.6, 11.5 ± 0.6
R = isopropyl, 81.3 ± 0.5, 11.4 ± 0.5
R = tert-butyl, 81.5 ± 0.6, 10.6 ± 0.6
R = ethyl, 82.7 ± 0.4, 11.6 ± 0.4
R = methyl, 83.1 ± 0.4, 11.8 ± 0.4
R = methoxymethyl, 83.5 ± 0.5, 11.8 ± 0.5
R = oxiranyl, 83.6 ± 0.5, 11.2 ± 0.5
R = ethynyl, 83.7 ± 0.5, 12.2 ± 0.4
R = silyl, 84.2 ± 0.4, 15.1 ± 0.4
R = fluoromethyl, 84.4 ± 0.4, 11.2 ± 0.4
R = chloromethyl, 84.5 ± 0.4, 10.9 ± 0.4
R = propargyl, 85.3 ± 0.5, 11.5 ± 0.5
R = cyanomethyl, 86.0 ± 0.5, 11.6 ± 0.5
R = chloro, 86.2 ± 0.4, 11.0 ± 0.4
R = difluoromethyl, 87.5 ± 0.5, 11.3 ± 0.5
R = dimethylphosphino, 87.6 ± 0.5, 13.0 ± 0.5
R = bromo, 88.2 ± 0.4, 11.4 ± 0.4
R = methoxycarbonyl, 88.6 ± 0.6, 12.7 ± 0.6
R = H, 89.0 ± 0.3, 13.3 ± 0.3
R = cyano, 89.8 ± 0.4, 12.1 ± 0.4